Calculated start, saddle point and product (gas phase, electronic energies; ±2 kJ/mol)

CCN(N)C(=O)O → CCNN.O=C=O (loss of carbon dioxide)

Start (Å)
C 0.08 -1.68 0.33
C -0.26 -0.33 0.93
N 0.13 0.80 0.09
N 1.53 1.04 0.11
C -0.49 1.08 -1.11
O 0.06 1.63 -2.03
O -1.78 0.70 -1.21
H -0.19 -2.48 1.01
H 1.15 -1.74 0.14
H -0.45 -1.83 -0.61
H -1.33 -0.26 1.16
H 0.26 -0.19 1.87
H 1.87 0.93 -0.84
H 1.66 2.01 0.34
H -2.10 0.38 -0.36

Saddle point (Å), 141 kJ/mol above the start
C 0.59 -1.63 0.05
C -0.31 -0.66 0.78
N -0.24 0.72 0.26
N 1.08 1.24 0.36
C -0.90 0.90 -1.11
O -0.42 0.55 -2.15
O -1.96 1.54 -0.74
H 0.45 -2.63 0.46
H 1.64 -1.36 0.18
H 0.37 -1.65 -1.01
H -1.36 -0.96 0.69
H -0.06 -0.60 1.83
H 1.58 0.93 -0.47
H 1.01 2.24 0.31
H -1.32 1.43 0.37

Product (Å), -21 kJ/mol from the start
C -0.06 -1.66 0.24
C -0.38 -0.45 1.10
N -0.06 0.79 0.39
N 1.36 0.95 0.30
C -0.77 0.92 -2.36
O 0.24 1.47 -2.54
O -1.78 0.38 -2.24
H -0.25 -2.58 0.79
H 0.98 -1.64 -0.06
H -0.68 -1.67 -0.65
H -1.44 -0.42 1.33
H 0.17 -0.52 2.05
H 1.55 1.50 -0.52
H 1.72 1.44 1.11
H -0.47 1.56 0.89

Changing bonds at start, saddle and product (Å; atoms numbered as listed): N3–C5 1.38, 1.53, 2.84; O7–H15 0.96, 1.28, 3.60; N3–H15 2.32, 1.29, 1.01


COC[O+]1C[C@H]1[C@H]1CO1 → COCOC[C@@H]1[C@H]2C[O+]12

Start (Å)
C 0.55 0.77 0.56
O -0.71 0.90 -0.25
C 0.11 2.09 0.10
C 0.32 0.30 1.95
C 0.81 -1.02 2.34
O 1.56 0.16 2.63
H 1.34 0.28 0.01
H -0.43 2.74 0.77
H 0.59 2.54 -0.75
H -0.48 0.78 2.50
H 0.36 -1.49 3.21
H 1.26 -1.68 1.61
C -0.70 0.48 -1.78
O -1.38 -0.63 -1.91
C -0.68 -1.85 -1.57
H -1.22 1.32 -2.23
H 0.37 0.43 -2.01
H -1.29 -2.66 -1.95
H -0.59 -1.93 -0.49
H 0.30 -1.86 -2.04

Saddle point (Å), 57 kJ/mol above the start
C 0.64 0.40 0.84
O -0.89 0.88 -0.38
C 0.13 1.65 0.25
C 0.22 -0.05 2.14
C 1.22 -0.98 2.64
O 1.61 0.42 2.41
H 1.23 -0.26 0.23
H -0.30 2.36 0.95
H 0.81 2.14 -0.44
H -0.58 0.39 2.72
H 1.20 -1.21 3.70
H 1.69 -1.69 1.98
C -0.73 0.76 -1.84
O -1.53 -0.23 -2.29
C -1.05 -1.54 -2.02
H -1.07 1.70 -2.27
H 0.33 0.58 -2.05
H -1.69 -2.23 -2.56
H -1.11 -1.76 -0.95
H -0.02 -1.65 -2.37

Product (Å), 36 kJ/mol from the start
C 1.04 -0.12 1.24
O -0.36 0.13 -0.51
C 0.68 0.82 0.13
C 0.18 -0.16 2.41
C 1.15 -0.57 3.42
O 1.52 0.59 2.52
H 1.67 -0.97 1.03
H 0.36 1.78 0.53
H 1.54 0.98 -0.53
H -0.72 0.41 2.56
H 1.02 -0.23 4.44
H 1.77 -1.44 3.25
C -0.82 0.81 -1.69
O -1.88 0.13 -2.21
C -1.52 -1.06 -2.89
H -1.17 1.81 -1.41
H 0.02 0.87 -2.39
H -2.44 -1.45 -3.33
H -1.10 -1.80 -2.20
H -0.81 -0.85 -3.69

Changing bonds at start, saddle and product (Å; atoms numbered as listed): C1–O2 1.51, 2.01, 2.25; C1–O6 2.38, 1.85, 1.54


NC1C(F)(F)C1(Cl)Cl → NC(Cl)C(Cl)=C(F)F

Start (Å)
N -1.03 -0.68 -1.23
C -0.59 0.31 -0.30
C 0.84 0.56 0.04
F 1.79 -0.15 -0.56
F 1.27 1.80 0.27
C -0.02 -0.12 1.06
Cl -0.51 0.78 2.47
Cl 0.25 -1.81 1.35
H -0.87 -0.37 -2.17
H -0.54 -1.55 -1.09
H -1.23 1.18 -0.22

Saddle point (Å), 127 kJ/mol above the start
N -1.52 -0.66 -0.94
C -0.63 0.21 -0.47
C 1.42 0.58 0.07
F 2.64 0.17 0.34
F 1.37 1.90 0.00
C 0.27 -0.10 0.60
Cl -0.48 0.48 2.39
Cl 0.57 -1.82 0.79
H -2.10 -0.43 -1.73
H -1.50 -1.61 -0.62
H -0.68 1.23 -0.81

Product (Å), -75 kJ/mol from the start
N -1.51 -0.54 -0.86
C -0.74 0.27 -0.01
C 1.72 0.47 0.01
F 2.95 0.06 0.17
F 1.69 1.74 -0.33
C 0.64 -0.27 0.19
Cl -1.48 0.50 1.67
Cl 0.80 -1.92 0.65
H -2.44 -0.15 -0.98
H -1.59 -1.48 -0.51
H -0.68 1.28 -0.40

Bond lengths, start to saddle to product (Å; atoms in order): C2–C3 1.50, 2.15, 2.47; C6–Cl7 1.74, 2.02, 2.70; C2–Cl7 2.80, 2.88, 1.85